Computed reactions, easiest found (gas phase, electronic energies; products apart; closed-shell steps only; from a machine-learned potential)

CC(C)C1CN=NN1

| product | reaction energy (kJ/mol) | barrier (kJ/mol) |
|---|---|---|
| CC(=N)C(C)C.N#N | -205 ± 2 | 165 ± 3 |
| C=[N+]=[N-].CC(C)C=N | 109 ± 2 | 179 ± 2 |
| C=CC(C)C.[N-]=[N+]=N | 107 ± 2 | 195 ± 2 |
| CC(C)C(N)C=[N+]=[N-] | 34 ± 2 | 263 ± 2 |
| CC(C)C1CN=[NH+][N-]1 | 65 ± 2 | 271 ± 2 |
| CC(C)C1C=NN=N1.[H][H] | 134 ± 2 | 321 ± 2 |
| CC(C)C/C=N\N=N | 78 ± 2 | 356 ± 2 |
| C1=NN=NC1.CCC | 91 ± 2 | 413 ± 2 |

---

O=[N+]([O-])N1CCN=N1

| product | reaction energy (kJ/mol) | barrier (kJ/mol) |
|---|---|---|
| C/C=N\[N+](=O)[O-].N#N | -216 ± 2 | 111 ± 2 |
| C1=NN=NC1.O=[NH+][O-] | 10 ± 2 | 180 ± 9 |
| C1=NN=NC1.O=NO | -22 ± 2 | 193 ± 2 |

---

COCC1CN=NN1

| product | reaction energy (kJ/mol) | barrier (kJ/mol) |
|---|---|---|
| COCC(C)=N.N#N | -204 ± 2 | 175 ± 2 |
| C=CCOC.[N-]=[N+]=N | 115 ± 2 | 199 ± 2 |
| CO/C=C/CNN=N | 65 ± 2 | 361 ± 2 |
| COCC/C=N\N=N | 83 ± 2 | 366 ± 2 |
| C1=NN=NC1.COC | 101 ± 2 | 439 ± 2 |

---

OB(O)N1CCN=N1

| product | reaction energy (kJ/mol) | barrier (kJ/mol) |
|---|---|---|
| C/C=N/B(O)O.N#N | -155 ± 2 | 180 ± 2 |
| [N-]=[N+]=CCNB(O)O | 40 ± 2 | 280 ± 2 |
| OB(O)[N+]1=CCN[N-]1 | 160 ± 2 | 294 ± 2 |
| C1=NN=NC1.OBO | 219 ± 2 | 351 ± 3 |
| C/C=N\N=N\B(O)O | 127 ± 2 | 400 ± 2 |
| OB(O)[N+]1=CC[N-]N1 | 269 ± 9 | 454 ± 2 |